Easiest calculated reactions found for c1c[nH]c(-c2cccs2)c1, by partner (gas phase, no zero-point energy; reactants and products apart; ±0.8 kcal/mol)

barrier and reaction energy in kcal/mol
ozone → C1=C(c2cccs2)N[C@@H]2OOO[C@H]12   1   -41
methylborane → CBC1C=C(c2cccs2)NC1   10   -11
hydrogen bromide → BrC1(c2cccs2)CC=CN1   16   4
hydrogen chloride → C1=CC(c2cccs2)=NC1.Cl   17   12
nitrone → CN(O)Cn1cccc1-c1cccs1   20   -20
methanethiol → CSC1(c2cccs2)C=CCN1   38   7